Loss of methanol, calculated barrier and reaction energy (gas phase, no zero-point energy; products apart; closed-shell steps only)

barrier, reaction energy in kcal/mol
- COC(C)(CN)CO → C/C(=C\O)CN.CO: 76.4 ± 0.6, 18.0 ± 0.6
- COC(Br)(CN)CO → CO.NC/C(Br)=C\O: 85.2 ± 0.6, 17.7 ± 0.6
- CON(CS)C(C)F → CC(F)/N=C/S.CO: 60.8 ± 0.6, -22.0 ± 0.6
- COC(P)CCCl → CO.P=CCCCl: 51.1 ± 0.5, 15.7 ± 0.5
- CO[C@@](C)(O)[C@@H](N)F → CC(=O)C(N)F.CO: 48.6 ± 0.6, 16.2 ± 0.6
- COC/C(Cl)=C(\CN)ON → C=C(Cl)/C(=C/N)ON.CO: 64.2 ± 0.7, 7.8 ± 0.7
- C=CC(C)(C=C)OC → C=CC(=C)C=C.CO: 63.8 ± 0.3, 12.5 ± 0.3
- COC(O)(O)C(=O)C(S)CO → CO.COC(O)(O)C(=O)C=S: 90.4 ± 0.8, 31.8 ± 0.8
- CO/C(S)=C/C(P)OC → CO.COC(=S)/C=C/P: 21.3 ± 0.6, -2.6 ± 0.6
- CCCC(=O)OC(N)OC → CCCC(=O)OC=N.CO: 57.4 ± 0.7, 18.0 ± 0.7
- CC(CO)OC(=O)CCC(=O)O → C=COC(=O)CCC(=O)O.CO: 91.5 ± 2.1, 30.9 ± 0.5
- CON1CC1C(=O)F → CO.O=C(F)C1C=N1: 65.9 ± 0.6, -6.3 ± 0.6